Computed reactions and their energies (electronic energies, gas phase; products apart; ±0.6 kcal/mol)

O=C(C[C:1](=O)[N+:3](=O)[O-:4])[SH:2] → O=C1C[C:1](=O)[S:2]1.O=[N:3][OH:4] (fragmentation): broken C1–N3, S2–H5; formed C1–S2, O4–H5; ΔE -1 kcal/mol

O=C(S)C[C:1](=O)[N+:2]([O-])=[O:3] → O=C(S)C[C:1](=O)[O:3][N:2]=O ([1,2] shift of a group): broken C1–N2; formed C1–O3; ΔE -13 kcal/mol

O=[C:1]([CH2:2][C:3](=O)[N+:5](=O)[O-:6])[SH:4] → O=[C:1]=[S:4].O=[C:3]=[CH2:2].O=[N:5][OH:6] (fragmentation): broken C1–C2, C3–N5, S4–H7; formed O6–H7; ΔE 7 kcal/mol

O=C(S)[CH2:1][C:2](=O)[N+:3](=O)[O-:4] → O=C(S)[CH:1]=[C:2]=O.O=[N:3][OH:4] (fragmentation): broken C1–H5, C2–N3; formed O4–H5; ΔE 10 kcal/mol

O=[C:1](S)[CH2:2][C:3](=O)[N+:4](=O)[O-:5] → O=[C:1](S)[O:5][N:4]=O.O=[C:3]=[CH2:2] (loss of ketene): broken C1–C2, C3–N4; formed C1–O5; ΔE 16 kcal/mol